[1,5] shift of a group, calculated barrier (electronic energies, gas phase; closed-shell steps only)

barrier in kJ/mol
C=C1C=C(O)NC1>>N=C(O)C=C1CC1  251 ± 2
COCCC(=O)[O-]>>COC(=O)CC[O-]  320 ± 1
O=C/C=C1\CN1>>N=C1C=COC1  112 ± 2
N#C/C(F)=C1\CN1>>N=C1CN=C=C1F  244 ± 9
S=CC1=C(CS)C1>>C=C1C/C1=C/SS  142 ± 2
C=C/C=C(\OC)C(C)CC>>CC/C=C\C(=O)C(C)CC  228 ± 2
CC1=CC(=O)CCCO1>>CC(=O)/C=C1/CCCO1  320 ± 2
O=C([O-])CC1CO1>>O=C1CC([O-])CO1  104 ± 1
O=NC1N=CC=C1Cl>>O=NC1(Cl)C=CN=C1  33 ± 2
C=C=C1C=NC(O)C1>>C=C(O)C1=CN=CC1  326 ± 3